Easiest reactions found, calculated (electronic energies, gas phase; reactants and products apart; closed-shell steps only; machine-learned potential)

reactant: C=P.FC(F)(F)c1ccc(CCl)cc1
product: FC(F)(F)C1=C[C@@H]2CP[C@H]1C=C2CCl
barrier: 17.6 ± 1.0 kcal/mol
reaction energy: -11.4 ± 1.0 kcal/mol

reactant: C=P.FC(F)(F)c1ccc(CCl)cc1
product: FPCC1C=C(CCl)C=CC1=C(F)F
barrier: 62.7 ± 1.0 kcal/mol
reaction energy: -3.1 ± 1.0 kcal/mol

reactant: BC.ClCCCl
product: CBC(Cl)CCl.[H][H]
barrier: 29.8 ± 0.4 kcal/mol
reaction energy: 0.3 ± 0.4 kcal/mol

reactant: BC.ClCCCl
product: CBCl.CCCl
barrier: 51.1 ± 0.4 kcal/mol
reaction energy: -40.6 ± 0.4 kcal/mol

reactant: C/C(CO)=C1/C#CCOC1
product: C=C=C=C=C(C)CO.C=O
barrier: 36.3 ± 0.4 kcal/mol
reaction energy: 8.9 ± 0.5 kcal/mol

reactant: C/C(CO)=C1/C#CCOC1
product: C=C=C/C(C=O)=C(/C)CO
barrier: 82.9 ± 2.0 kcal/mol
reaction energy: -36.8 ± 0.4 kcal/mol

reactant: O=C1OC(CCCl)=CC1Br
product: Br.O=C1C=C/C(=C\CCl)O1
barrier: 42.8 ± 0.7 kcal/mol
reaction energy: 12.5 ± 0.7 kcal/mol

reactant: O=C1OC(CCCl)=CC1Br
product: O=C/C(Br)=C\C(=O)CCCl
barrier: 60.5 ± 0.7 kcal/mol
reaction energy: 21.1 ± 0.7 kcal/mol

reactant: O=C1OC(CCCl)=CC1Br
product: O=C=C(Br)CC(=O)CCCl
barrier: 61.5 ± 0.7 kcal/mol
reaction energy: 22.8 ± 0.7 kcal/mol

reactant: O=C1OC(CCCl)=CC1Br
product: C=CC1=CC(Br)C(=O)O1.Cl
barrier: 64.7 ± 0.7 kcal/mol
reaction energy: 16.1 ± 0.7 kcal/mol

reactant: O=C1OC(CCCl)=CC1Br
product: C[C@@H](Cl)C1=C[C@H](Br)C(=O)O1
barrier: 77.9 ± 0.7 kcal/mol
reaction energy: 0.5 ± 0.7 kcal/mol

reactant: O=C1OC(CCCl)=CC1Br
product: Oc1oc(CCCl)cc1Br
barrier: 82.1 ± 0.7 kcal/mol
reaction energy: 11.1 ± 0.7 kcal/mol

reactant: NC1=C(F)CC1.O=C1OC(=S)S1
product: N[C@@]12CC[C@]1(F)C(=O)OC(=S)S2
barrier: 14.5 ± 0.8 kcal/mol
reaction energy: -28.6 ± 0.8 kcal/mol

reactant: NC1=C(F)CC1.O=C1OC(=S)S1
product: OC1(NC2=C(F)CC2)OC(=S)S1
barrier: 34.9 ± 0.9 kcal/mol
reaction energy: -4.9 ± 0.8 kcal/mol

reactant: C=C(C)CN(C)C(=C)N
product: C=C(C)CC/C(N)=N/C
barrier: 39.0 ± 0.7 kcal/mol
reaction energy: -14.8 ± 0.6 kcal/mol

reactant: C=C(C)CN(C)C(=C)N
product: CN1CC(C)(C)CC1=N
barrier: 47.1 ± 0.6 kcal/mol
reaction energy: -32.2 ± 0.6 kcal/mol

reactant: C=C(C)CN(C)C(=C)N
product: C=C1NC(C)(C)CN1C
barrier: 57.3 ± 0.7 kcal/mol
reaction energy: -17.9 ± 0.6 kcal/mol

reactant: C=C(C)CN(C)C(=C)N
product: C=C(C)C[NH2+]C(=C)[N-]C
barrier: 58.8 ± 0.6 kcal/mol
reaction energy: 37.2 ± 0.6 kcal/mol

reactant: CC(C)OC(F)=C=S
product: C=CC.O=C(F)C=S
barrier: 33.2 ± 0.6 kcal/mol
reaction energy: -12.1 ± 0.6 kcal/mol

reactant: CC(C)OC(F)=C=S
product: CC(C)=[O+]/C(F)=C/[S-]
barrier: 33.4 ± 0.6 kcal/mol
reaction energy: 18.4 ± 2.1 kcal/mol

reactant: C=CO.Cc1ccc(CCl)cc1
product: C[C@]12C=C[C@](CCl)(C=C1)C[C@@H]2O
barrier: 38.2 ± 0.8 kcal/mol
reaction energy: 1.6 ± 0.8 kcal/mol

reactant: C=CO.Cc1ccc(CCl)cc1
product: CC1=CC=C(CCl)CC1CC=O
barrier: 45.4 ± 0.8 kcal/mol
reaction energy: -2.1 ± 0.8 kcal/mol

reactant: C=CO.Cc1ccc(CCl)cc1
product: C[C@@H]1C=CC(CCl)=C[C@H]1CC=O
barrier: 46.6 ± 0.9 kcal/mol
reaction energy: 1.7 ± 0.8 kcal/mol

reactant: C=CO.Cc1ccc(CCl)cc1
product: CC1=CC(/C=C/O)C(CCl)=CC1
barrier: 60.2 ± 0.9 kcal/mol
reaction energy: 8.7 ± 0.8 kcal/mol

reactant: C=CO.Cc1ccc(CCl)cc1
product: C=C(O)C1C=C(C)CC=C1CCl
barrier: 60.3 ± 0.9 kcal/mol
reaction energy: 5.5 ± 0.8 kcal/mol

reactant: C=CO.Cc1ccc(CCl)cc1
product: C=COC1(CCl)C=CC(C)=CC1
barrier: 62.2 ± 0.9 kcal/mol
reaction energy: 17.9 ± 0.8 kcal/mol

reactant: C=CO.Cc1ccc(CCl)cc1
product: C=CO[C@@H]1C=C(C)C=C[C@H]1CCl
barrier: 63.6 ± 0.8 kcal/mol
reaction energy: 17.5 ± 0.8 kcal/mol

reactant: C=CC(=C)OC.ClCCCl
product: CO/C(=C/CCl)CCCCl
barrier: 48.7 ± 0.8 kcal/mol
reaction energy: -22.7 ± 0.7 kcal/mol

reactant: C=CC(=C)OC.ClCCCl
product: CO/C(C)=C/CC(Cl)CCl
barrier: 55.5 ± 0.7 kcal/mol
reaction energy: -24.6 ± 0.7 kcal/mol

reactant: C=CC(=C)OC.ClCCCl
product: CO/C(=C/CCCCl)CCl
barrier: 74.1 ± 2.1 kcal/mol
reaction energy: -19.8 ± 0.7 kcal/mol

reactant: C=CC(=C)OC.ClCCCl
product: C=C[C@@](C)(OC)[C@@H](Cl)CCl
barrier: 74.4 ± 2.1 kcal/mol
reaction energy: -15.5 ± 0.7 kcal/mol

reactant: C=CC(=C)OC.ClCCCl
product: C=C(CCC(Cl)CCl)OC
barrier: 88.2 ± 0.8 kcal/mol
reaction energy: -24.5 ± 0.7 kcal/mol

reactant: C=C(C=O)C(C)F
product: CC(F)C1=COC1
barrier: 57.7 ± 0.5 kcal/mol
reaction energy: 28.8 ± 0.5 kcal/mol

reactant: C=C(C=O)C(C)F
product: C=CC(=C)C=O.F
barrier: 63.7 ± 0.5 kcal/mol
reaction energy: 14.7 ± 0.5 kcal/mol

reactant: C=C(C=O)C(C)F
product: C/C=C(/C=O)CF
barrier: 66.3 ± 0.5 kcal/mol
reaction energy: 2.7 ± 0.5 kcal/mol

reactant: C=C(C=O)C(C)F
product: C[C@@]1(C=O)C[C@H]1F
barrier: 78.0 ± 2.1 kcal/mol
reaction energy: 11.1 ± 0.5 kcal/mol

reactant: C=C(C=O)C(C)F
product: CC(F)CC=C=O
barrier: 86.4 ± 0.5 kcal/mol
reaction energy: 2.2 ± 0.5 kcal/mol

reactant: C=C(C)CN1[BH2-][SH+]1
product: C=C(C)/C=[NH+]/[BH2-]S
barrier: 49.6 ± 0.5 kcal/mol
reaction energy: -29.7 ± 0.5 kcal/mol

reactant: ClCCCl
product: C=CCl.Cl
barrier: 67.2 ± 0.3 kcal/mol
reaction energy: 19.5 ± 0.3 kcal/mol

reactant: ClCCCl
product: CC(Cl)Cl
barrier: 82.9 ± 0.3 kcal/mol
reaction energy: 0.4 ± 0.3 kcal/mol

reactant: ClCCCl
product: Cl/C=C\Cl.[H][H]
barrier: 113.0 ± 0.3 kcal/mol
reaction energy: 39.2 ± 0.3 kcal/mol